Partners for CP(C)/C=C/C#N: lowest computed barriers found (gas phase, electronic energies; relative to separate molecules; ±0.8 kcal/mol)

- isoprene → CC1=CC[C@@H](P(C)C)[C@H](C#N)C1 (barrier 20.1 kcal/mol, reaction energy -42.1 kcal/mol)
- hydrogen chloride → CP(C)(Cl)=CCC#N (barrier 30.8 kcal/mol, reaction energy -12.2 kcal/mol)
- furan → CP(C)/C=C/C1=N[C@@H]2C=C[C@H]1O2 (barrier 35.4 kcal/mol, reaction energy 13.9 kcal/mol)
- methanethiol → CSC(C=C=N)P(C)C (barrier 41.5 kcal/mol, reaction energy 3.5 kcal/mol)
- ammonia → CP(C)C(N)CC#N (barrier 43.5 kcal/mol, reaction energy -13.0 kcal/mol)
- phenol → CP(C)CC(C#N)Oc1ccccc1 (barrier 54.9 kcal/mol, reaction energy -10.7 kcal/mol)